Computed activation energies (gas phase, electronic energies; relative to the pair in contact; from a machine-learned potential, ±0.4 kcal/mol)

reactant: C[OH:3].Cl[C:1]#C[CH2-:2]
product: C[OH:3].Cl[CH:1]=C=[CH-:2]
bonds: broken C2-H5, H4-O3; formed C1-H4, H5-O3
barrier: 22.5 kcal/mol

reactant: C[OH:3].[CH2-]C#[C:1][Cl:2]
product: C=C=[CH:1][O:3]C.[Cl-:2]
bonds: broken C1-Cl2, H4-O3; formed C1-H4, C1-O3
barrier: 27.6 kcal/mol

reactant: C[OH:3].[CH2-][C:2]#[C:1]Cl
product: [CH2-]/[CH:2]=[C:1](\Cl)[O:3]C
bonds: broken H4-O3; formed C1-O3, C2-H4
barrier: 57.1 kcal/mol